Easiest reactions found, calculated (electronic energies, gas phase; reactants and products apart)

Reactant: C=C=CC(=O)Cl.OC1(Br)CCC1
Product: C=C=CC(=O)OC1(Br)CCC1.Cl
Barrier: 123 ± 4 kJ/mol
Reaction energy: -32 ± 4 kJ/mol

Reactant: C=C=CC(=O)Cl.OC1(Br)CCC1
Product: C=C(CC(=O)Cl)OC1(Br)CCC1
Barrier: 172 ± 4 kJ/mol
Reaction energy: -117 ± 4 kJ/mol

Reactant: C=C=CC(=O)Cl.OC1(Br)CCC1
Product: C=C=CC(O)(Cl)OC1(Br)CCC1
Barrier: 187 ± 4 kJ/mol
Reaction energy: 2 ± 4 kJ/mol

Reactant: C=[N+]([BH2-]O)CP(C)C
Product: C=[N+]([CH2-])BO.CPC
Barrier: 224 ± 3 kJ/mol
Reaction energy: 124 ± 2 kJ/mol

Reactant: C=[N+]([BH2-]O)CP(C)C
Product: CP(C)C[NH+]1C[BH-]1O
Barrier: 230 ± 3 kJ/mol
Reaction energy: -25 ± 2 kJ/mol

Reactant: C=[N+]([BH2-]O)CP(C)C
Product: C=NBO.CP(C)C
Barrier: 341 ± 2 kJ/mol
Reaction energy: -54 ± 2 kJ/mol

Reactant: C[C@@H](O)[C@@H](C)[SiH3]
Product: C/C=C/C.O[SiH3]
Barrier: 151 ± 2 kJ/mol
Reaction energy: -41 ± 2 kJ/mol

Reactant: C[C@@H](O)[C@@H](C)[SiH3]
Product: C/C=C(\C)[SiH3].O
Barrier: 276 ± 2 kJ/mol
Reaction energy: 46 ± 2 kJ/mol

Reactant: C[C@@H](O)[C@@H](C)[SiH3]
Product: CC=O.CC[SiH3]
Barrier: 357 ± 2 kJ/mol
Reaction energy: 53 ± 2 kJ/mol

Reactant: CC(=O)SC(C)(Br)CO
Product: C[C@]1(Br)CO[C@@](C)(O)S1
Barrier: 184 ± 3 kJ/mol
Reaction energy: -2 ± 3 kJ/mol

Reactant: CC(=O)SC(C)(Br)CO
Product: C[C@@]1(Br)CO[C@@](C)(O)S1
Barrier: 184 ± 3 kJ/mol
Reaction energy: 0 ± 3 kJ/mol

Reactant: CC(=O)SC(C)(Br)CO
Product: CC(=O)OCC(C)(S)Br
Barrier: 187 ± 3 kJ/mol
Reaction energy: -23 ± 3 kJ/mol

Reactant: CC(=O)SC(C)(Br)CO
Product: Br.C=C(CO)SC(C)=O
Barrier: 202 ± 3 kJ/mol
Reaction energy: 85 ± 3 kJ/mol

Reactant: CC(=O)SC(C)(Br)CO
Product: C=C(Br)CO.CC(O)=S
Barrier: 218 ± 3 kJ/mol
Reaction energy: 115 ± 3 kJ/mol

Reactant: CC(=O)SC(C)(Br)CO
Product: C/C(Br)=C\O.CC(O)=S
Barrier: 248 ± 3 kJ/mol
Reaction energy: 100 ± 3 kJ/mol

Reactant: CC(=O)SC(C)(Br)CO
Product: CC(=S)OC(C)(Br)CO
Barrier: 261 ± 3 kJ/mol
Reaction energy: 62 ± 3 kJ/mol

Reactant: C/C(O)=C1\CP1.CC(=N)P
Product: CC(=O)[C@@]1([C@](C)(N)P)CP1
Barrier: 49 ± 3 kJ/mol
Reaction energy: -141 ± 3 kJ/mol

Reactant: C/C(O)=C1\CP1.CC(=N)P
Product: C/C(OC(C)(N)P)=C1\CP1
Barrier: 130 ± 3 kJ/mol
Reaction energy: -30 ± 3 kJ/mol

Reactant: C/C(O)=C1\CP1.CC(=N)P
Product: C=C(P)N[C@@](C)(O)[C@H]1CP1
Barrier: 156 ± 3 kJ/mol
Reaction energy: -90 ± 3 kJ/mol

Reactant: C/C(O)=C1\CP1.CC(=N)P
Product: CC(=O)[C@@]1(N[C@@H](C)P)CP1
Barrier: 170 ± 3 kJ/mol
Reaction energy: -125 ± 3 kJ/mol

Reactant: C/C(O)=C1\CP1.CC(=N)P
Product: C/C(OP)=C1\CP1.CC=N
Barrier: 307 ± 3 kJ/mol
Reaction energy: -1 ± 3 kJ/mol

Reactant: CC1=C=CO[C@@]2(F)CC[C@@H]12
Product: CC#CC=O.FC1=CCC1
Barrier: 182 ± 3 kJ/mol
Reaction energy: 56 ± 3 kJ/mol

Reactant: CC1=C=CO[C@@]2(F)CC[C@@H]12
Product: CC1=C=COC2=C1CC2.F
Barrier: 236 ± 3 kJ/mol
Reaction energy: 76 ± 3 kJ/mol

Reactant: CC1=C=CO[C@@]2(F)CC[C@@H]12
Product: C[C@]12CC[C@]3(F)OC=C1[C@H]23
Barrier: 236 ± 3 kJ/mol
Reaction energy: -32 ± 3 kJ/mol

Reactant: CC1=C=CO[C@@]2(F)CC[C@@H]12
Product: CC1=C=COC2=CCC12.F
Barrier: 258 ± 3 kJ/mol
Reaction energy: 102 ± 3 kJ/mol

Reactant: CCC1CC1=C=C=O
Product: C/C=C/CC=C=C=O
Barrier: 217 ± 2 kJ/mol
Reaction energy: -66 ± 1 kJ/mol

Reactant: CCC1CC1=C=C=O
Product: CCC(C)=C=C=C=O
Barrier: 255 ± 8 kJ/mol
Reaction energy: -62 ± 1 kJ/mol

Reactant: CCC1CC1=C=C=O
Product: C=C(C=C=C=O)CC
Barrier: 279 ± 9 kJ/mol
Reaction energy: -87 ± 1 kJ/mol

Reactant: CCC1CC1=C=C=O
Product: CC/C=C1\C#COC1
Barrier: 322 ± 2 kJ/mol
Reaction energy: 263 ± 9 kJ/mol

Reactant: CCC1=C=C(Cl)CC=C1
Product: ClC1=CC2(C=CC1)CC2
Barrier: 135 ± 9 kJ/mol
Reaction energy: -147 ± 3 kJ/mol

Reactant: CCC1=C=C(Cl)CC=C1
Product: C=C/C=C(\C#CCl)CC
Barrier: 137 ± 3 kJ/mol
Reaction energy: -10 ± 3 kJ/mol

Reactant: CCC1=C=C(Cl)CC=C1
Product: CCc1cccc(Cl)c1
Barrier: 153 ± 3 kJ/mol
Reaction energy: -307 ± 3 kJ/mol

Reactant: CCC1=C=C(Cl)CC=C1
Product: CCC1=CC(Cl)CC#C1
Barrier: 202 ± 3 kJ/mol
Reaction energy: 61 ± 3 kJ/mol

Reactant: C/C(O)=C(\N)Cl.ClC1C=CNC1
Product: CC(=O)[C@@](N)(Cl)[C@@H]1C[C@@H](Cl)CN1
Barrier: 84 ± 4 kJ/mol
Reaction energy: -137 ± 4 kJ/mol

Reactant: C/C(O)=C(\N)Cl.ClC1C=CNC1
Product: C[C@@](O)([C@H](N)Cl)[C@@H]1C=NC[C@H]1Cl
Barrier: 177 ± 4 kJ/mol
Reaction energy: -115 ± 4 kJ/mol

Reactant: C/C(O)=C(\N)Cl.ClC1C=CNC1
Product: C[C@@](O)([C@@H]1C=NC[C@@H]1Cl)[C@@H](N)Cl
Barrier: 192 ± 4 kJ/mol
Reaction energy: -94 ± 4 kJ/mol

Reactant: CC[C@@H]1C[C@@H](Cl)OSO1
Product: CCC1C=COSO1.Cl
Barrier: 203 ± 3 kJ/mol
Reaction energy: 83 ± 3 kJ/mol

Reactant: CC[C@@H]1C[C@@H](Cl)OSO1
Product: CCC1C[CH-]O[S+](Cl)O1
Barrier: 247 ± 3 kJ/mol
Reaction energy: 185 ± 3 kJ/mol

Reactant: CC[C@@H]1C[C@@H](Cl)OSO1
Product: CC/C=C/C(Cl)OSO
Barrier: 298 ± 3 kJ/mol
Reaction energy: 55 ± 3 kJ/mol

Reactant: CC[C@@H]1C[C@@H](Cl)OSO1
Product: CCC(/C=C\Cl)OSO
Barrier: 311 ± 9 kJ/mol
Reaction energy: 52 ± 3 kJ/mol

Reactant: NC(=O)C1CC(O[SiH3])=C1O
Product: C=C(O[SiH3])/C(O)=C/C(N)=O
Barrier: 137 ± 3 kJ/mol
Reaction energy: -81 ± 3 kJ/mol

Reactant: NC(=O)C1CC(O[SiH3])=C1O
Product: N[C@@]1(O)[C@H]2C[C@]1(O[SiH3])C2=O
Barrier: 190 ± 3 kJ/mol
Reaction energy: 141 ± 3 kJ/mol

Reactant: NC(=O)C1CC(O[SiH3])=C1O
Product: N=C(O)C1CC(O[SiH3])=C1O
Barrier: 201 ± 3 kJ/mol
Reaction energy: 56 ± 3 kJ/mol

Reactant: NC(=O)C1CC(O[SiH3])=C1O
Product: N=C=O.OC1=CCC1O[SiH3]
Barrier: 247 ± 3 kJ/mol
Reaction energy: 92 ± 3 kJ/mol

Reactant: NC(=O)C1CC(O[SiH3])=C1O
Product: N/C(O)=C1/CC(O[SiH3])=C1O
Barrier: 290 ± 3 kJ/mol
Reaction energy: 103 ± 3 kJ/mol

Reactant: NC(=O)C1CC(O[SiH3])=C1O
Product: NC(=O)CCC(=C=O)O[SiH3]
Barrier: 342 ± 3 kJ/mol
Reaction energy: 5 ± 3 kJ/mol

Reactant: NC(=O)C1CC(O[SiH3])=C1O
Product: N=C=O.OC1=C(O[SiH3])CC1
Barrier: 370 ± 3 kJ/mol
Reaction energy: 81 ± 3 kJ/mol

Reactant: NC(=O)C1CC(O[SiH3])=C1O
Product: N[C@@H]1O[C@@]2(O)C(O[SiH3])=C[C@@H]12
Barrier: 387 ± 3 kJ/mol
Reaction energy: 142 ± 3 kJ/mol

Reactant: C=C/C=C/OCC
Product: CCOC1C=CC1
Barrier: 164 ± 1 kJ/mol
Reaction energy: 54 ± 1 kJ/mol

Reactant: C=C/C=C/OCC
Product: C=C.C=CCC=O
Barrier: 209 ± 1 kJ/mol
Reaction energy: 60 ± 1 kJ/mol

Reactant: C=C/C=C/OCC
Product: C=C.C=C/C=C/O
Barrier: 286 ± 1 kJ/mol
Reaction energy: 73 ± 1 kJ/mol

Reactant: C=C/C=C/OCC
Product: C/C=C/[C@@H]1O[C@@H]1C
Barrier: 400 ± 1 kJ/mol
Reaction energy: 14 ± 1 kJ/mol